Loss of methane: 15 computed examples (electronic energies, gas phase; products apart; closed-shell steps only)

(barrier, reaction energy; kJ/mol)
- C/C(C#CN)=C\N → C.N=CC#C[C]N: 386 ± 2, 195 ± 2
- CC[C@H](O)[Si@H](C)F → C.CC[C@@H]1O[Si@@H]1F: 277 ± 2, 61 ± 2
- C/C(=N\[C@H](C)[C@H](C)Br)C1=CC1 → C.C=C(/N=C\C(C)Br)C1=CC1: 355 ± 3, 97 ± 3
- CO[C@H](C)O/C(=C\F)[C@H](C)O → C.COC(C)O/C(C=O)=C\F: 403 ± 3, 57 ± 3
- C[C@H](O)[C@@H]1CC1=O → C.O=CC1CC1=O: 373 ± 1, 46 ± 1
- CC(=O)CC(Cl)CCC(F)(F)F → C.O=C=CC(Cl)CCC(F)(F)F: 376 ± 4, 115 ± 4
- CSSC(C)(C)CO → C.CC1(CO)CS1=S: 336 ± 9, 123 ± 2
- CC(C)(C)CCC(Cl)Cl → C.CC1(C)CCC1(Cl)Cl: 437 ± 9, 86 ± 3
- CCN/C(C)=C(\C)C(C)O → C.CCN=C=C(C)C(C)O: 418 ± 9, 94 ± 3
- CC(=O)CCCC(Cl)CC#N → C.N#CCC(Cl)CCC=C=O: 378 ± 3, 113 ± 3
- CSS/N=C(/C)N → C.CSSN=C=N: 428 ± 2, 109 ± 2
- CCN/C(C)=C(\C)C(C)O → C.CCN/C(C)=C(\C)C=O: 355 ± 3, 16 ± 3
- CCC(Cl)NC(C)=O → C.CCC(Cl)N=C=O: 362 ± 2, 73 ± 2
- CCCS[C@H](CNC)[C@H](C)N → C.CCCS/C(=C/N)CNC: 453 ± 3, 52 ± 3
- COCCCCCl → C.O=CCCCCl: 376 ± 9, -8 ± 2